Loss of methane, calculated (gas phase, no zero-point energy; products apart, ions in contact; closed-shell steps only; machine-learned potential)

(barrier, reaction energy; kJ/mol)
C=C(C)/C(=C/S)NC → C.C=C(C)C(=N)C=S: 287 ± 9, 48 ± 2
C/C=C(/CCN)SC → C.C=CC(=S)CCN: 288 ± 2, 62 ± 2
CC(C)/C(C=N)=C\CO → C.C/C=C(C=N)\C=C\O: 352 ± 3, 50 ± 3
CCC[C@H](N)[C@@H](C)N → C.CCCC(N)C=N: 362 ± 9, 64 ± 2
C[C@H](N)[C@H]1C[C@H](O)O[C@H]1Cl → C.N=C[C@H]1C[C@H](O)O[C@H]1Cl: 370 ± 9, 72 ± 3
COC(=O)CC(C)(O)CO → C.COC(=O)CC(=O)CO: 371 ± 2, 53 ± 2
C=C(CS)OC(=S)CC(C)N → C.C=C(CS)OC(=S)CC=N: 374 ± 9, 83 ± 3
CNC(C)=C=C(C)F → C.C/N=C(\C)C#CF: 384 ± 2, 165 ± 2
CSCCN(C)C(Br)Br → C.CN(/C=C\S)C(Br)Br: 387 ± 9, 66 ± 3
CCC(O)/C=C(/C)O → C.CCC(O)C=C=O: 396 ± 1, 80 ± 1
C=[N+](C)CC(C)(C)C → C.C=[N+]=CC(C)(C)C: 414 ± 3, 102 ± 2
C=[N+](C)C → C.C=[N+]=C: 418 ± 1, 155 ± 1
C=[N+](C)CCc1ccccc1 → C.C#[N+]CCc1ccccc1: 439 ± 3, 139 ± 3
BC(=C)C(C)(Cl)NC → BC(=C)/C(Cl)=N/C.C: 442 ± 2, 56 ± 2
CCC(=O)NC(C)SC → C.CCC(=O)/N=C\SC: 445 ± 3, 105 ± 3